Computed reactions and their energies (electronic energies, gas phase; relative to separate molecules; from a machine-learned potential, ±0.04 eV)

Reactions of C/N=C(\Cl)C=N.Cl/C=C/C1CN1
  C=N[C@@](Cl)(C=N)[C@@H](Cl)C[C@H]1CN1   ΔE = -0.75 eV  (addition)
  C=N[C@@](Cl)(C=N)[C@@H](CCl)[C@@H]1CN1   ΔE = -0.69 eV  (addition)
  C=N[C@@](Cl)(C=N)[C@H](Cl)C[C@@H]1CN1   ΔE = -0.70 eV  (addition)
  C/N=C(Cl)/C=N\[C@@H](CCl)[C@@H]1CN1   ΔE = -0.80 eV  (addition)
  N=C/C(Cl)=N/C[C@@H](CCl)[C@@H]1CN1   ΔE = -1.18 eV  (addition)